Computed reactions and their energies (gas phase, electronic energies; relative to separate molecules; products apart, ions in contact; closed-shell steps only; from a machine-learned potential)

**C=CC(=S)NCC**

| product | reaction energy (kJ/mol) |
|---|---|
| C=C/C(S)=N\CC | +60 ± 2 |
| CC[NH+]1CC=C1[S-] | +147 ± 2 |
| CC/N=C1\SC1C | +60 ± 2 |
| C=CC=S.CC=N | +135 ± 2 |
| C=C.CCN=C=S | +78 ± 2 |

**C#CCCC(=C)N**

| product | reaction energy (kJ/mol) |
|---|---|
| C#C[C@H]1C[C@@]1(C)N | +37 ± 2 |
| C#CCCC(C)=N | -18 ± 2 |
| C#CC/C=C(/[CH2-])[NH3+] | +263 ± 2 |

**BrN1CC1.CSC#CN=O**

| product | reaction energy (kJ/mol) |
|---|---|
| CSC(Br)(C#[N+][O-])N1CC1 | -266 ± 3 |
| C1=NC1.C[S+]=C=C=NO.[Br-] | +82 ± 9 |

**C=C/C(O)=C(F)/C(Br)=C(\C)S**

| product | reaction energy (kJ/mol) |
|---|---|
| C=CC(=O)/C(F)=C(/Br)C(C)S | -14 ± 3 |

**C=C[C@]1(CC(=N)Cl)C[C@@H]1C**

| product | reaction energy (kJ/mol) |
|---|---|
| C=C[C@]1(CC#N)C[C@@H]1C.Cl | +12 ± 3 |
| C=CC/C(=C\C)CC(=N)Cl | -22 ± 3 |
| C=CC/C(=C/C)CC(=N)Cl | -30 ± 3 |
| C=C=C(CC(=N)Cl)C(C)C | +10 ± 3 |
| C=C(N)Cl.C=CC1=C(C)C1 | +203 ± 3 |

**C=C1OC(=N)C1(F)F**

| product | reaction energy (kJ/mol) |
|---|---|
| C=C(O)C(F)(F)C#N | -52 ± 2 |
| N=C1CC(=O)C1(F)F | -16 ± 2 |
| C=C=C(F)F.N=C=O | +47 ± 2 |
| N=C1OC(CF)=C1F | +87 ± 2 |
| C=C(OC#N)C(F)F | +9 ± 2 |